Retro-[4+2] cycloaddition, calculated barrier and reaction energy (gas phase, no zero-point energy; products apart; closed-shell steps only; ±0.6 kcal/mol)

(barrier, reaction energy; kcal/mol)
COC1C=NOCC1>>C=C.CO/C=C/N=O  58.3  +41.7
CC1N=NSCN1>>C/C=[NH+]\C[S-].N#N  7.2  -18.8
CC1=C(S)SCOC1>>C=C(C)C(=S)S.C=O  34.3  +21.4
CCCC1=C(S)SCC(O)C1>>C=C(CCC)C(=S)S.C=CO  56.4  +37.0
CC1CN=C(NN)OC1>>C=CC.C=NC(=O)NN  50.0  +22.6
CSP1CC=NCC1=N>>C=CN=C.CSP=C=N  64.6  +47.2